Lowest calculated barriers found (gas phase, electronic energies; products apart, ions in contact; closed-shell steps only; machine-learned potential)

**CO[C@H](C)N[C@@H](C)F**
- C/C=N/C(C)OC.F: barrier 1.73 ± 0.02 eV; reaction energy 0.58 ± 0.02 eV  (loss of hydrogen fluoride)
- C/C=N\C(C)F.CO: barrier 2.66 ± 0.02 eV; reaction energy 0.88 ± 0.02 eV  (loss of methanol)
- C=CNC(C)F.CO: barrier 2.78 ± 0.02 eV; reaction energy 0.81 ± 0.02 eV  (loss of methanol)


**N[C@H]1[C@H]2CCN12**
- NC1CCC=N1: barrier 2.17 ± 0.02 eV; reaction energy -1.85 ± 0.02 eV


**CCC(C)/C=C(/C)F**
- C/C=C/C(C)F.C=C: barrier 2.74 ± 0.02 eV; reaction energy 1.22 ± 0.02 eV  (loss of ethylene)
- C/C=C\C(C)F.C=C: barrier 2.89 ± 0.03 eV; reaction energy 1.29 ± 0.02 eV  (loss of ethylene)
- C=C=CC(C)CC.F: barrier 3.11 ± 0.02 eV; reaction energy 1.24 ± 0.02 eV  (loss of hydrogen fluoride)
- C[C@H](F)C1[C@@H](C)[C@@H]1C: barrier 3.74 ± 0.09 eV; reaction energy 0.29 ± 0.02 eV
- C[C@H]1CC[C@@](C)(F)C1: barrier 4.47 ± 0.02 eV; reaction energy -0.74 ± 0.02 eV
- C[C@H]1CC[C@H]1[C@H](C)F: barrier 4.84 ± 0.02 eV; reaction energy 0.24 ± 0.02 eV
- CC.CC=C=C(C)F: barrier 5.35 ± 0.03 eV; reaction energy 1.67 ± 0.02 eV  (loss of ethane)


**C=C(C)CC(C)(CF)SCC**
- C=C(C)C.C=C(CF)SCC: barrier 2.51 ± 0.03 eV; reaction energy 0.96 ± 0.03 eV
- C=C(C)C/C(C)=C/F.CCS: barrier 3.10 ± 0.09 eV; reaction energy 0.83 ± 0.03 eV
- C=C(C)CC(C)=S.CCCF: barrier 4.59 ± 0.03 eV; reaction energy 0.67 ± 0.03 eV


**CCC(C=O)C=C=N**
- CC[C@H]1[C@H](O)[C@@H]1C#N: barrier 1.10 ± 0.02 eV; reaction energy -0.43 ± 0.02 eV
- CCC1=COC(=N)C1: barrier 1.91 ± 0.03 eV; reaction energy -0.98 ± 0.02 eV
- C=C.N=C/C=C/C=O: barrier 2.68 ± 0.02 eV; reaction energy 0.74 ± 0.03 eV  (loss of ethylene)
- CCc1coc(N)c1: barrier 2.78 ± 0.02 eV; reaction energy -1.11 ± 0.03 eV
- CCC(C=O)CC#N: barrier 2.83 ± 0.02 eV; reaction energy -1.10 ± 0.02 eV
- C=O.CC/C=C\C#N: barrier 3.19 ± 0.03 eV; reaction energy 0.09 ± 0.02 eV  (loss of formaldehyde)


**C/C=C(\Br)[SiH2]N**
- C/C=C(/N)[SiH2]Br: barrier 2.09 ± 0.02 eV; reaction energy -0.27 ± 0.02 eV
- C=C[C-](Br)[SiH2][NH3+]: barrier 2.74 ± 0.02 eV; reaction energy 2.13 ± 0.02 eV  ([1,5] hydrogen shift)
- CC/C(Br)=[SiH]/N: barrier 2.94 ± 0.02 eV; reaction energy 0.95 ± 0.02 eV  ([1,3] hydrogen shift)
- C/C(=C\Br)[SiH2]N: barrier 2.98 ± 0.02 eV; reaction energy 0.07 ± 0.02 eV
- C#C[SiH2]N.CBr: barrier 4.75 ± 0.09 eV; reaction energy 1.46 ± 0.02 eV  (loss of bromomethane)


**C#CC1=C=C(N=O)CN=C1**
- C#Cc1cncc(N=O)c1: barrier 2.23 ± 0.09 eV; reaction energy -3.06 ± 0.09 eV  ([1,3] hydrogen shift)


**C/C=C/C(O)(Cl)CC**
- C/C=C/C(=O)CC.Cl: barrier 1.19 ± 0.02 eV; reaction energy 0.25 ± 0.02 eV  (loss of hydrogen chloride)
- CCC(=O)C(Cl)CC: barrier 2.42 ± 0.03 eV; reaction energy -0.39 ± 0.02 eV
- CC[C@H]1O[C@]1(Cl)CC: barrier 3.00 ± 0.02 eV; reaction energy 0.52 ± 0.02 eV
- CC/C(Cl)=C\C(C)O: barrier 3.05 ± 0.03 eV; reaction energy 0.26 ± 0.02 eV  ([1,3] shift of a group)
- CC=C=C(Cl)CC.O: barrier 3.63 ± 0.02 eV; reaction energy 1.29 ± 0.02 eV  (loss of water)
- C=C/C=C(\Cl)CC.O: barrier 3.85 ± 0.02 eV; reaction energy 0.61 ± 0.02 eV  (loss of water)
- C/C=C/C(=O)Cl.CC: barrier 3.89 ± 0.02 eV; reaction energy 0.26 ± 0.02 eV  (loss of ethane)


**C=C(C)/C=C(\[O-])OC**
- C=C(C)CC(=O)O[CH2-]: barrier 2.05 ± 0.02 eV; reaction energy 1.79 ± 0.01 eV  ([1,4] hydrogen shift)
- C=C(C)/C=C(/[O-])CO: barrier 2.98 ± 0.02 eV; reaction energy -0.05 ± 0.01 eV
- C=C(C)/C=C(\[O-])[OH+][CH2-]: barrier 3.63 ± 0.02 eV; reaction energy 2.98 ± 0.01 eV  ([1,2] hydrogen shift)
- C.C#C/C=C(\[O-])OC: barrier 3.75 ± 0.01 eV; reaction energy 1.27 ± 0.02 eV  (loss of methane)


**OCC1=C(F)CS1**
- C=C(F)C(=S)CO: barrier 1.23 ± 0.02 eV; reaction energy -0.35 ± 0.02 eV  (ring opening)
- F[C@H]1CS[C@@]12CO2: barrier 3.12 ± 0.02 eV; reaction energy 0.22 ± 0.02 eV
- C=C1SC=C1F.O: barrier 3.16 ± 0.02 eV; reaction energy 0.53 ± 0.02 eV  (loss of water)
- OCC1=C(CF)S1: barrier 3.60 ± 0.03 eV; reaction energy 1.16 ± 0.02 eV


**CCC(=O)C1=CC1(C)C=S**
- C=C(C=S)C=C=C(O)CC: barrier 1.53 ± 0.03 eV; reaction energy -0.27 ± 0.03 eV
- CCC(O)=C=CC(C)=C=S: barrier 2.05 ± 0.03 eV; reaction energy -0.28 ± 0.03 eV
- C/C=C(\O)C1=CC1(C)C=S: barrier 3.16 ± 0.03 eV; reaction energy 0.23 ± 0.03 eV  ([1,3] hydrogen shift)


**[OH+]=C1[BH-]2OC21**
- B=O.C#CO: barrier 1.63 ± 0.02 eV; reaction energy 0.10 ± 0.02 eV
- O=C1BOC1: barrier 2.93 ± 0.02 eV; reaction energy -0.95 ± 0.02 eV
- BOC=C=O: barrier 3.12 ± 0.02 eV; reaction energy -0.41 ± 0.02 eV
- O[C@H]1B2O[C@H]21: barrier 3.46 ± 0.09 eV; reaction energy 1.89 ± 0.02 eV  ([1,2] hydrogen shift)
- BC(=O)C=O: barrier 3.72 ± 0.09 eV; reaction energy 0.43 ± 0.02 eV